Lowest calculated barriers found (electronic energies, gas phase; reactants and products apart; closed-shell steps only)

reaction, barrier, reaction energy (kcal/mol)
C=C(N)C(=S)CO >> CC(=[NH2+])/C([S-])=C/O  42.9 ± 0.5  -8.4 ± 0.5
C=C(N)C(=S)CO >> CC(=[NH2+])C1([S-])CO1  47.5 ± 0.5  28.2 ± 0.5
C=C(N)C(=S)CO >> C=O.CC(N)=C=S  50.6 ± 0.5  33.4 ± 0.5
C=C(N)C(=S)CO >> N=C1CC1(S)CO  51.6 ± 0.5  25.8 ± 0.5
C=C(N)C(=S)CO >> CC(=N)C(=S)CO  69.8 ± 0.5  -1.1 ± 0.5
C=C(N)C(=S)CO >> C=C(N)C=S.C=O  80.0 ± 2.1  21.1 ± 0.5
C=C/C=C1/CN1.NC(=S)N=O >> N[C@]1(N=O)CC=C[C@@]2(CN2)S1  7.1 ± 0.9  -36.5 ± 0.8
C=C/C=C1/CN1.NC(=S)N=O >> CC(/C=C1/CN1)SC(=N)N=O  37.7 ± 0.8  -11.6 ± 0.8
C=C=C=C1C=CSCC1 >> CC#CC1=CCSC=C1  61.9 ± 0.6  -8.4 ± 0.6
C=C=C=C1C=CSCC1 >> C=C.C=C=C=C=CC=S  70.3 ± 0.6  56.1 ± 0.7
C=C=C=C1C=CSCC1 >> CC#CC1=C=CSCC1  77.3 ± 0.7  26.4 ± 0.6
C=C=C=C1C=CSCC1 >> C=C=C=C(C=C)CC=S  87.6 ± 0.6  23.7 ± 0.6